Calculated reactions, lowest barriers found (electronic energies, gas phase; products apart; closed-shell steps only)

From CS[C@@H]1CC(=C=O)[C@](C)(N)O1
→ CSC(O)CC(=C=O)C(C)=N: Ea = 1.76 ± 0.03 eV   reaction energy 0.09 ± 0.03 eV
→ CSC(CC=C=O)OC(C)=N: Ea = 3.15 ± 0.04 eV   reaction energy 0.30 ± 0.03 eV

* * *

From CO[C@@]1(N)C[C@]1(N)O
→ CO[C-]([NH3+])CC(N)=O: Ea = 1.65 ± 0.02 eV   reaction energy 0.75 ± 0.03 eV
→ COC(C)(N)C(N)=O: Ea = 1.83 ± 0.03 eV   reaction energy -1.73 ± 0.02 eV
→ COC1(N)CC1=N.O: Ea = 2.91 ± 0.03 eV   reaction energy 1.09 ± 0.02 eV

* * *

From CCC/C=C\P
→ C=C.C=CCP: Ea = 2.61 ± 0.02 eV   reaction energy 1.13 ± 0.02 eV
→ C=CC=P.CC: Ea = 3.12 ± 0.02 eV   reaction energy 0.76 ± 0.02 eV

* * *

From CCC(CC)=C(N)SC#N
→ CCC(=C=N)CC.N=C=S: Ea = 1.44 ± 0.03 eV   reaction energy 0.92 ± 0.03 eV
→ C#N.C/C=C(\CC)C(N)=S: Ea = 2.05 ± 0.03 eV   reaction energy 0.25 ± 0.03 eV
→ CCC(CC)C(=N)SC#N: Ea = 2.95 ± 0.03 eV   reaction energy -0.15 ± 0.03 eV

* * *

From C[C@@H](Br)C[C@H](C)NO
→ C[C@@H](Br)C[C@H](C)[NH2+][O-]: Ea = 2.23 ± 0.02 eV   reaction energy 0.87 ± 0.02 eV
→ C.CC(Br)C/C=N/O: Ea = 3.83 ± 0.09 eV   reaction energy 0.33 ± 0.02 eV
→ CCCC(C)Br.N=O: Ea = 4.76 ± 0.03 eV   reaction energy 1.29 ± 0.02 eV

* * *

From CNCC(F)COC
→ CNC/C=C/OC.F: Ea = 2.62 ± 0.02 eV   reaction energy 0.52 ± 0.02 eV
→ CN/C=C/COC.F: Ea = 2.81 ± 0.02 eV   reaction energy 0.40 ± 0.02 eV
→ C[NH2+]C[C-](F)COC: Ea = 2.99 ± 0.02 eV   reaction energy 2.80 ± 0.02 eV
→ CN(C)CC(F)CO: Ea = 3.48 ± 0.03 eV   reaction energy -0.30 ± 0.02 eV

* * *

From C/C(N)=C/C(=O)C(=S)CO
→ CC(=N)/C=C(\O)C(=S)CO: Ea = 0.38 ± 0.03 eV   reaction energy 0.28 ± 0.03 eV
→ CC(=N)[C@@H]1C(=O)[C@@]1(S)CO: Ea = 1.94 ± 0.03 eV   reaction energy 1.68 ± 0.03 eV

* * *

From O=NSC1(F)CCCO1
→ FC1=CCCO1.ON=S: Ea = 2.04 ± 0.03 eV   reaction energy 1.36 ± 0.03 eV
→ F.O=NSC1=CCCO1: Ea = 2.17 ± 0.03 eV   reaction energy 0.75 ± 0.03 eV
→ O=NCCCOC(F)=S: Ea = 2.53 ± 0.03 eV   reaction energy 0.38 ± 0.03 eV
→ O=NSCCCC(=O)F: Ea = 3.07 ± 0.03 eV   reaction energy -0.68 ± 0.03 eV